Calculated reaction path (gas phase, no zero-point energy; ±0.5 kcal/mol)

COCC(=C=O)C(C)=S → COC/C(C=O)=C1/CS1

Start (Å)
C 2.0 -1.9 1.1
O 0.9 -1.5 0.4
C 0.2 -0.4 1.0
C -0.7 0.2 0.1
C -2.0 -0.2 -0.0
O -3.0 -0.7 -0.0
C -0.3 1.3 -0.9
C -1.3 1.8 -1.8
S 1.2 1.9 -0.8
H 2.7 -1.1 1.2
H 1.7 -2.2 2.1
H 2.4 -2.7 0.6
H 0.9 0.4 1.3
H -0.3 -0.7 1.9
H -1.5 2.9 -1.6
H -2.3 1.3 -1.7
H -1.0 1.7 -2.8

Saddle point (Å), 45.2 kcal/mol above the start
C 1.6 -2.2 1.2
O 0.8 -1.5 0.3
C 0.4 -0.3 0.9
C -0.5 0.4 -0.1
C -1.8 0.1 -0.4
O -2.6 -0.7 -0.1
C -0.1 1.5 -0.8
C -1.1 2.0 -1.8
S 1.2 2.5 -1.1
H 2.5 -1.6 1.5
H 1.1 -2.5 2.1
H 1.9 -3.1 0.7
H 1.2 0.4 1.2
H -0.2 -0.5 1.8
H -1.6 2.9 -1.5
H -2.1 0.9 -1.3
H -1.0 1.8 -2.8

Product (Å), 12.2 kcal/mol from the start
C 1.6 -2.2 1.2
O 0.8 -1.4 0.3
C 0.3 -0.3 0.9
C -0.6 0.4 -0.1
C -2.0 -0.1 -0.3
O -2.5 -0.9 0.4
C -0.2 1.4 -0.9
C -0.6 2.4 -1.9
S 1.1 2.5 -1.2
H 2.4 -1.6 1.6
H 0.9 -2.5 2.0
H 1.9 -3.1 0.7
H 1.1 0.4 1.2
H -0.3 -0.6 1.8
H -1.2 3.2 -1.6
H -2.6 0.4 -1.1
H -0.7 2.1 -2.9

Changing bonds at start, saddle and product (Å; atoms numbered as listed): C8-H16 1.09, 1.53, 2.90; C5-H16 2.36, 1.28, 1.10; C8-S9 2.73, 2.41, 1.85


C#CC[C@@H]1O[C@H]1C(=O)OC → C=C=CC(C=O)C(=O)OC

Start (Å)
C 1.1 -0.9 0.5
O 2.0 -0.6 -0.5
C 0.9 0.3 -0.4
C 1.5 -0.8 1.9
C 0.4 -0.7 2.8
C -0.6 -0.7 3.5
C -0.1 0.2 -1.5
O -0.3 -0.7 -2.2
O -0.7 1.4 -1.6
C -1.8 1.4 -2.6
H 0.4 -1.8 0.2
H 1.1 1.2 0.1
H 2.1 -1.7 2.2
H 2.2 0.1 2.0
H -1.4 -0.6 4.2
H -1.3 1.3 -3.5
H -2.5 0.7 -2.4
H -2.2 2.4 -2.5

Saddle point (Å), 56.4 kcal/mol above the start
C 1.5 -0.9 0.2
O 2.4 -0.3 -0.7
C 0.6 0.2 0.1
C 2.1 -1.0 1.7
C 0.8 -0.7 2.3
C -0.3 -0.2 2.0
C -0.5 0.1 -0.9
O -0.9 -0.8 -1.5
O -1.2 1.3 -1.0
C -2.3 1.3 -1.9
H 1.1 -1.9 -0.1
H 0.9 1.2 0.4
H 2.4 -2.0 1.9
H 2.8 -0.3 1.9
H -1.2 0.2 2.2
H -1.9 1.1 -2.9
H -3.0 0.6 -1.6
H -2.7 2.3 -1.8

Product (Å), -19.4 kcal/mol from the start
C 1.8 -0.4 -0.9
O 2.7 0.1 -1.5
C 0.7 0.5 -0.3
C 2.1 -1.2 2.5
C 1.4 -0.4 1.9
C 0.6 0.4 1.2
C -0.7 0.1 -0.9
O -0.9 -0.9 -1.4
O -1.6 1.1 -0.8
C -2.9 0.8 -1.2
H 1.6 -1.4 -0.8
H 0.9 1.6 -0.6
H 1.8 -2.3 2.7
H 3.1 -0.9 2.9
H -0.1 1.0 1.7
H -2.9 0.6 -2.3
H -3.3 -0.0 -0.7
H -3.5 1.7 -1.0

Bond lengths, start to saddle to product (Å; atoms in order): C1-C4 1.51, 1.61, 3.58; O2-C3 1.43, 2.09, 2.39; C3-C6 4.26, 2.05, 1.52